Computed reactions, easiest found (gas phase, electronic energies; relative to separate molecules; products apart, ions in contact; machine-learned potential)

reaction, barrier, reaction energy (kcal/mol)
CC1(C)NC(O)CO1>>CC(C)(N)OCC=O,41.1 ± 0.6,9.6 ± 0.6
CC1(C)NC(O)CO1>>CC1(C)N=CCO1.O,53.3 ± 0.6,8.5 ± 0.6
CC1(C)NC(O)CO1>>C=C(C)NC(O)CO,59.2 ± 0.6,12.0 ± 0.6
CC1(C)NC(O)CO1>>CC(C)=NC(O)CO,60.5 ± 0.6,7.1 ± 0.6
CC1(C)NC(O)CO1>>COC(C)(C)NC=O,81.7 ± 0.6,-1.9 ± 0.6
CC1(C)NC(O)CO1>>CC(C)=O.OC1CN1,89.4 ± 0.6,33.6 ± 0.6
CC(P)C(N)=C=C=NS>>C[C@@H]1P[C@]1(N)C=C=NS,33.0 ± 2.1,-3.1 ± 0.6
CC(P)C(N)=C=C=NS>>CC(P)/C(N)=C\C#[N+][S-],36.8 ± 0.6,-23.5 ± 0.6
CC(P)C(N)=C=C=NS>>CC1PC(/C=N\S)=C1N,41.9 ± 2.1,-26.8 ± 0.6
CC(P)C(N)=C=C=NS>>CC(P)C(=N)C=C=NS,43.4 ± 0.6,-11.1 ± 0.6
CC(P)C(N)=C=C=NS>>CC(P)C(=N)C#CNS,46.2 ± 0.7,6.1 ± 0.6
CC(P)C(N)=C=C=NS>>CC1P/C(=N\S)C=C1N,69.8 ± 0.6,-45.5 ± 0.6
CC(P)C(N)=C=C=NS>>CCP.N=C=C=C=NS,101.4 ± 0.6,25.8 ± 0.6
BOC1(C)CO1.O=C1SCC1=S>>C[C@@]1(OBSC[C@H]2SC2=O)CO1,15.7 ± 0.8,-34.5 ± 0.8
BOC1(C)CO1.O=C1SCC1=S>>CC1(OBOC2=C(S)CS2)CO1,19.9 ± 0.8,-40.0 ± 0.8
CNC(N)CC(C)(C)Cl>>CNC(N)C=C(C)C.Cl,50.9 ± 0.6,19.5 ± 0.6
CNC(N)CC(C)(C)Cl>>C/N=C/CC(C)(C)Cl.N,57.5 ± 0.6,8.7 ± 0.6
CNC(N)CC(C)(C)Cl>>C/N=C\CC(C)(C)Cl.N,63.0 ± 0.6,13.1 ± 0.6
CNC(N)CC(C)(C)Cl>>CNC([NH3+])C=C(C)C.[Cl-],64.0 ± 0.6,8.9 ± 0.6
CNC(N)CC(C)(C)Cl>>CNC(N)C(C)(C)CCl,66.0 ± 0.6,1.6 ± 0.6